[R]CC#N with phosphaethene (addition): calculated barriers for 19 substituents R (gas phase, no zero-point energy; relative to separate molecules; lowest routes found; machine-learned potential)

R = propynyl: C=P.CC#CCC#N → CC#CC=C=NPC

barrier, reaction energy (kcal/mol)
2-furyl: 23.9 ± 0.7, -12.6 ± 0.7
carbamoyl: 24.5 ± 0.6, -13.3 ± 0.6
amino: 26.7 ± 0.4, -5.3 ± 0.4
tert-butyl: 28.4 ± 0.7, -6.3 ± 0.6
allyl: 26.8 ± 0.6, -7.1 ± 0.6
fluoromethyl: 26.7 ± 0.5, -8.8 ± 0.5
cyclopropyl: 26.2 ± 0.6, -7.5 ± 0.6
aminomethyl: 27.4 ± 0.5, -6.5 ± 0.5
propargyl: 27.1 ± 0.6, -6.8 ± 0.6
chloro: 25.4 ± 0.4, -9.0 ± 0.4
benzyl: 26.9 ± 0.8, -7.2 ± 0.8
trimethylsilyl: 24.9 ± 0.6, -12.5 ± 0.6
propynyl: 23.5 ± 0.6, -13.0 ± 0.6
carboxy: 22.7 ± 0.6, -17.6 ± 0.6
acetoxy: 27.0 ± 0.7, -6.2 ± 0.6
methylsulfonyl: 25.0 ± 0.6, -15.0 ± 0.6
methoxymethyl: 27.4 ± 0.6, -7.4 ± 0.6
H: 28.1 ± 0.4, -6.3 ± 0.3
oxiranyl: 26.7 ± 0.6, -9.4 ± 0.6